Calculated relative energies of isomers, kJ/mol (electronic energies, gas phase; best shapes found)

isomer,energy
N=C(CCC=O)NN,0
C=CO/C(CN)=N\N,88 ± 2
C=CO/C(=N\C)NN,94 ± 2
C=COC1(NN)CN1,186 ± 2

---

isomer,energy
CC(=O)C(C)(C=O)O/N=C\F,0
C=C1O[C@H](F)NO[C@@]1(C)C=O,18 ± 3
C=C(O)C(C)(C=O)O/N=C\F,44 ± 3
C=C(OC(F)[NH+]=O)/C(C)=C\[O-],182 ± 9

---

isomer,energy
ClPCC1CCC1,0
ClCPC1CCC1,75 ± 2
CCCC=[PH]=CCl,231 ± 2

---

isomer,energy
CC(=O)PCc1ccc(Cl)cc1,0
C/C(O)=P\Cc1ccc(Cl)cc1,37 ± 4
CC(=O)P1CC2=CCC(Cl)=CC21,117 ± 4

---

isomer,energy
CPB(O)O,0
C[PH2+]B([O-])O,83 ± 1
CP(=[OH+])=[BH-]O,125 ± 1
C/P=[B-](\O)[OH2+],253 ± 2

---

isomer,energy
CC(=O)O[PH](=O)CN=O,0
CC(=O)OPC[N+](=O)[O-],155 ± 3
CC(=O)OCPON=O,168 ± 3
C=[N+]([O-])OPOC(C)=O,171 ± 3
CC(=O)OPCON=O,172 ± 3